Computed reactant, transition state and product (electronic energies, gas phase; machine-learned potential, ±0.7 kcal/mol)

CCC#CC[O+]1[BH2-]C(OC)C1 → BOCC#CCC.C=COC (retro-[2+2] cycloaddition)

26
reactant, positions in Å
B 2.70 -1.08 0.04
C 1.48 -2.09 -0.30
C 0.51 -1.01 0.17
O 1.47 0.10 0.04
C 1.42 1.10 1.07
C 0.17 1.84 1.02
C -0.87 2.44 0.98
C -2.15 3.16 0.90
C -3.19 2.38 0.10
O 1.34 -2.39 -1.68
C 0.25 -3.24 -1.93
H 3.49 -0.79 -0.80
H 3.07 -1.11 1.18
H 1.40 -3.01 0.29
H -0.36 -0.80 -0.46
H 0.22 -1.10 1.22
H 1.56 0.61 2.03
H 2.28 1.74 0.88
H -1.98 4.13 0.44
H -2.51 3.35 1.91
H -2.85 2.20 -0.91
H -3.40 1.42 0.57
H -4.13 2.94 0.06
H 0.38 -4.20 -1.40
H 0.22 -3.43 -3.00
H -0.70 -2.80 -1.62

26
transition state, 22 kcal/mol above the reactant
B 2.40 -0.94 0.05
C 1.23 -2.22 -0.35
C 0.32 -1.27 0.12
O 1.48 0.29 -0.03
C 1.53 1.19 1.06
C 0.30 1.99 1.08
C -0.74 2.60 1.06
C -2.02 3.30 0.98
C -3.05 2.50 0.18
O 1.21 -2.51 -1.71
C 0.21 -3.46 -2.02
H 3.23 -0.98 -0.81
H 2.77 -1.13 1.18
H 1.51 -3.04 0.30
H -0.39 -0.79 -0.54
H 0.14 -1.17 1.18
H 1.64 0.65 2.00
H 2.41 1.83 0.95
H -1.87 4.28 0.52
H -2.39 3.48 1.99
H -2.69 2.32 -0.83
H -3.24 1.54 0.65
H -3.99 3.04 0.13
H 0.37 -4.40 -1.48
H 0.26 -3.64 -3.09
H -0.79 -3.08 -1.77

26
product, -22 kcal/mol relative to the reactant
B 2.39 -0.59 -0.02
C -0.30 -2.21 -0.57
C -0.66 -1.02 -0.08
O 2.23 0.74 -0.14
C 2.09 1.56 1.02
C 0.73 2.07 1.14
C -0.39 2.52 1.24
C -1.76 3.03 1.31
C -2.73 2.21 0.46
O -0.04 -2.40 -1.89
C 0.56 -3.65 -2.17
H 2.52 -1.21 -1.03
H 2.47 -1.09 1.07
H -0.21 -3.09 0.06
H -0.73 -0.15 -0.71
H -0.87 -0.92 0.97
H 2.35 0.98 1.91
H 2.79 2.38 0.92
H -1.77 4.07 0.99
H -2.08 3.03 2.36
H -2.41 2.20 -0.58
H -2.77 1.18 0.81
H -3.73 2.63 0.51
H 1.52 -3.75 -1.65
H 0.74 -3.68 -3.24
H -0.10 -4.47 -1.89

Changing bonds at start, saddle and product (Å; atoms numbered as listed): B1–C2 1.62, 1.78, 3.19; C3–O4 1.47, 1.94, 3.38


CO/C=C(/C)C=O → C=C1[C@H](O)[C@H]1OC

15
reactant, positions in Å
C -0.75 0.66 2.47
O -0.38 0.95 1.13
C -0.30 -0.13 0.33
C 0.32 -0.12 -0.86
C 0.33 -1.32 -1.76
C 1.03 1.08 -1.31
O 1.60 1.15 -2.38
H -0.89 1.61 2.97
H 0.03 0.09 2.97
H -1.69 0.09 2.50
H -0.81 -1.02 0.69
H -0.14 -1.08 -2.71
H -0.19 -2.15 -1.30
H 1.35 -1.62 -1.98
H 1.03 1.94 -0.62

15
transition state, 66 kcal/mol above the reactant
C -0.88 0.75 2.46
O -0.56 0.86 1.08
C -0.22 -0.32 0.51
C 0.34 -0.33 -0.77
C 0.18 -1.34 -1.78
C 1.07 0.79 -1.18
O 1.40 0.86 -2.42
H -1.20 1.74 2.79
H -0.01 0.43 3.03
H -1.70 0.04 2.61
H -0.60 -1.22 0.98
H 0.87 0.07 -2.80
H -0.65 -2.03 -1.67
H 1.09 -1.78 -2.18
H 1.42 1.59 -0.53

15
product, +40 kcal/mol relative to the reactant
C -0.37 1.06 2.17
O -0.98 0.59 0.98
C -0.17 -0.34 0.34
C -0.28 -0.48 -1.11
C -0.98 -0.87 -2.16
C 0.95 0.13 -0.58
O 2.15 -0.58 -0.54
H -1.05 1.77 2.62
H 0.58 1.55 1.95
H -0.18 0.24 2.86
H 0.06 -1.24 0.91
H 2.35 -0.86 -1.43
H -1.97 -1.30 -2.04
H -0.60 -0.76 -3.16
H 1.04 1.21 -0.68

Bond lengths, start to saddle to product (Å; atoms in order): C5–H12 1.09, 1.87, 3.42; C3–C6 2.44, 2.40, 1.53; O7–H12 2.85, 1.03, 0.96


C=C(N)/C(C)=N/OC → CONC1(C)CC1=N

18
reactant, positions in Å
C 0.58 2.23 1.46
C 0.24 1.53 0.36
N 0.03 2.13 -0.88
C 0.14 0.05 0.37
C 0.52 -0.78 1.55
N -0.30 -0.46 -0.72
O -0.35 -1.85 -0.66
C -0.85 -2.33 -1.90
H 0.78 1.76 2.40
H 0.65 3.31 1.41
H -0.29 3.08 -0.82
H -0.50 1.56 -1.51
H -0.22 -1.55 1.72
H 0.62 -0.18 2.45
H 1.47 -1.28 1.36
H -0.86 -3.41 -1.81
H -0.19 -2.03 -2.71
H -1.85 -1.96 -2.08

18
transition state, 54 kcal/mol above the reactant
C 0.72 1.98 1.26
C -0.30 1.80 0.29
N -0.70 2.47 -0.74
C -0.20 0.36 0.30
C -0.50 -0.56 1.43
N -0.02 -0.19 -0.92
O 0.78 -1.35 -0.97
C 0.03 -2.39 -1.59
H 0.65 1.54 2.24
H 1.55 2.64 1.06
H -0.41 3.44 -0.65
H 0.22 0.47 -1.65
H -1.40 -1.12 1.18
H -0.69 -0.01 2.35
H 0.31 -1.27 1.59
H 0.71 -3.25 -1.62
H -0.26 -2.11 -2.60
H -0.85 -2.64 -1.00

18
product, +38 kcal/mol relative to the reactant
C 0.74 1.45 0.82
C -0.53 1.88 0.21
N -1.32 2.79 -0.17
C -0.31 0.44 0.25
C -1.06 -0.43 1.22
N -0.02 -0.20 -1.00
O 1.11 -1.06 -0.81
C 0.77 -2.34 -1.29
H 0.85 1.50 1.90
H 1.65 1.56 0.26
H -0.94 3.70 0.07
H 0.31 0.50 -1.66
H -2.01 -0.75 0.78
H -1.27 0.11 2.14
H -0.46 -1.31 1.46
H 1.64 -2.97 -1.09
H 0.57 -2.33 -2.36
H -0.10 -2.74 -0.77

Bond lengths, start to saddle to product (Å; atoms in order): N3–H12 1.01, 2.38, 3.18; C1–C4 2.47, 2.09, 1.56; N6–H12 2.18, 1.02, 1.02